Substituent effects on [R]C(C=C)N=C=O ([1,4] hydrogen shift), computed (gas phase, electronic energies; closed-shell steps only; lowest routes found; ±3 kJ/mol)

R = methyl: C=CC(C)N=C=O → C=C/C(C)=N\[C]O

barrier, reaction energy (kJ/mol)
trimethylsilyl: 364, 194
silyl: 367, 197
trifluoromethoxy: 368, 208
dimethylphosphino: 368, 191
fluoro: 374, 208
ethyl: 377, 195
methyl: 379, 196
chloromethyl: 386, 203
H: 387, 204
cyclopropyl: 388, 194
fluoromethyl: 389, 206
isopropyl: 390, 197
methoxymethyl: 392, 210
trifluoromethyl: 393, 224
difluoromethyl: 394, 208